Lowest calculated barriers found (electronic energies, gas phase; products apart; closed-shell steps only)

ClOC1N=CCCS1

| product | barrier (kJ/mol) | reaction energy (kJ/mol) |
|---|---|---|
| ClC1N=CCCSO1 | 141 ± 3 | -94 ± 2 |
| C1=CN=CSC1.OCl | 204 ± 2 | +50 ± 2 |
| C=C/N=C\OCl.C=S | 210 ± 3 | +169 ± 2 |
| SC/C=C\N=C/OCl | 255 ± 2 | +47 ± 2 |
| S=CCC/N=C\OCl | 276 ± 2 | +56 ± 2 |


C=C1[C@@](C)(O)C[C@@]1(O)Br

| product | barrier (kJ/mol) | reaction energy (kJ/mol) |
|---|---|---|
| Br.C=C1C(=O)CC1(C)O | 116 ± 3 | +36 ± 3 |
| C[C@]12O[C@@]1(Br)C[C@]2(C)O | 289 ± 3 | +50 ± 3 |
| C=C(C(=O)Br)C(C)(C)O | 315 ± 3 | -88 ± 3 |
| C=C(C(C)=O)C(C)(O)Br | 325 ± 3 | -72 ± 3 |


OC1=C(C=C(F)F)C1

| product | barrier (kJ/mol) | reaction energy (kJ/mol) |
|---|---|---|
| OC1=CC/1=C\C(F)F | 239 ± 2 | -12 ± 2 |
| CC(=C=O)C=C(F)F | 243 ± 3 | -157 ± 2 |
| C=C(C=O)C=C(F)F | 278 ± 2 | -161 ± 2 |
| OC1=CC/1=C/C(F)F | 358 ± 2 | -23 ± 2 |


CC(CSC#N)NN

| product | barrier (kJ/mol) | reaction energy (kJ/mol) |
|---|---|---|
| C=C(C)NN.N=C=S | 195 ± 2 | +56 ± 2 |
| CC1CSC(=N)N1N | 229 ± 2 | -75 ± 2 |
| CC(=N)CSC#N.N | 289 ± 2 | -56 ± 2 |
| C/C=N\N.CSC#N | 343 ± 2 | +55 ± 2 |
| N=C1CC(NN)CS1 | 385 ± 3 | -30 ± 2 |


NC1(N)CCC(F)=C1Cl

| product | barrier (kJ/mol) | reaction energy (kJ/mol) |
|---|---|---|
| NC1([NH3+])CC=C(F)[C-]1Cl | 221 ± 3 | +199 ± 3 |
| N.N=C1CCC(F)=C1Cl | 245 ± 3 | +35 ± 3 |
| N=C(N)CC/C(F)=C/Cl | 245 ± 3 | +19 ± 3 |
| N.NC1=CCC(F)=C1Cl | 300 ± 3 | +61 ± 3 |
| CC/C(F)=C(/Cl)C(=N)N | 346 ± 3 | +15 ± 3 |
| N[C@@]12CC[C@@H](F)[C@]1(Cl)N2 | 353 ± 3 | +44 ± 3 |
| NC1(N)[C@@H]2C[C@H](F)[C@@]21Cl | 398 ± 9 | +124 ± 3 |


C[C@@H](NC=O)N[C@@](N)(O)ON

| product | barrier (kJ/mol) | reaction energy (kJ/mol) |
|---|---|---|
| CC(N)NC=O.NOC(N)=O | 166 ± 3 | -27 ± 3 |
| C/C=N\C(N)(O)ON.N=CO | 167 ± 3 | +134 ± 3 |
| CC(/N=C(/N)ON)NC=O.O | 248 ± 3 | +35 ± 3 |
| CC(N)NC=O.N=C(O)ON | 256 ± 3 | +47 ± 3 |


N=C=C1OC(=N)C1CS

| product | barrier (kJ/mol) | reaction energy (kJ/mol) |
|---|---|---|
| N=CC1=[O+]C(=N)C1C[S-] | 150 ± 9 | +112 ± 9 |
| N=C1OC(=C=[NH2+])C1C[S-] | 177 ± 9 | +158 ± 3 |
| N=C1C(=N)C(CS)C1=O | 204 ± 3 | -80 ± 3 |
| N=C1O[C@@]2(C=N2)[C@@H]1CS | 268 ± 3 | +23 ± 3 |


C[C@@H]1CN[C@]1(O)Br

| product | barrier (kJ/mol) | reaction energy (kJ/mol) |
|---|---|---|
| Br.CC1CNC1=O | 29 ± 2 | -15 ± 2 |
| CC(CN)C(=O)Br | 155 ± 2 | -73 ± 2 |
| CC1CN=C1Br.O | 271 ± 2 | +68 ± 2 |
| CCCNC(=O)Br | 321 ± 2 | -116 ± 2 |


CC1(OCF)CCCC1

| product | barrier (kJ/mol) | reaction energy (kJ/mol) |
|---|---|---|
| C=C1CCCC1.OCF | 252 ± 3 | +89 ± 3 |
| C=O.CC1=CCCC1.F | 257 ± 3 | +120 ± 3 |
| C=O.CC1(F)CCCC1 | 300 ± 3 | +58 ± 3 |
| C[C@@]12CC[C@@H](CO1)C2.F | 339 ± 3 | +9 ± 3 |
| C=C(CCCC)OCF | 457 ± 3 | +67 ± 3 |


CCC(CF)CNC

| product | barrier (kJ/mol) | reaction energy (kJ/mol) |
|---|---|---|
| C=C(CC)CNC.F | 270 ± 2 | +49 ± 2 |
| CCC(CCF)NC | 513 ± 3 | 0 ± 2 |


CC/C(C#CO)=N/C

| product | barrier (kJ/mol) | reaction energy (kJ/mol) |
|---|---|---|
| C=NC(=C=CO)CC | 159 ± 2 | -15 ± 2 |
| C=N/C(=C/[C]O)CC | 204 ± 2 | +87 ± 2 |
| CC/C(C=C=O)=N/C | 256 ± 2 | -137 ± 2 |
| C/C=C(\C#CO)NC | 274 ± 2 | +17 ± 2 |
| CNC1(C#CO)CC1 | 299 ± 9 | +70 ± 2 |
| CCC1=C=C(O)CN1 | 369 ± 3 | -20 ± 2 |


CCC(=C=C(N)SC)PC

| product | barrier (kJ/mol) | reaction energy (kJ/mol) |
|---|---|---|
| CCC(/C=C(/N)SC)=P\C | 177 ± 3 | -55 ± 3 |
| C=S.CCC(C#CN)PC | 199 ± 3 | +146 ± 3 |
| CCC(=C=C=N)PC.CS | 242 ± 9 | +115 ± 3 |
| CC/C(PC)=C(\C)C(N)=S | 270 ± 3 | -119 ± 3 |
| CC.CPC#CC(=N)SC | 335 ± 3 | +60 ± 3 |